Calculated reaction path (gas phase, no zero-point energy; ±0.8 kcal/mol)

NCOC1CCCSCC1=S → C=C(S)C(CCC=S)OCN

24
reactant, positions in Å
N -1.164 -1.464 2.497
C -0.940 -2.209 1.278
O -1.234 -1.426 0.143
C -0.426 -0.276 -0.003
C -1.032 0.499 -1.174
C -0.570 1.941 -1.333
C 0.940 2.148 -1.393
S 1.741 2.017 0.227
C 2.068 0.233 0.349
C 1.025 -0.624 -0.299
S 1.443 -1.847 -1.279
H -2.144 -1.436 2.738
H -0.658 -1.869 3.272
H -1.579 -3.084 1.161
H 0.104 -2.536 1.267
H -0.462 0.322 0.911
H -0.829 -0.074 -2.080
H -2.111 0.486 -1.020
H -0.961 2.545 -0.513
H -1.008 2.333 -2.254
H 1.165 3.161 -1.725
H 1.422 1.462 -2.090
H 2.064 0.027 1.423
H 3.047 -0.007 -0.056

24
transition state, 45.5 kcal/mol above the reactant
N -1.246 -1.515 2.513
C -0.917 -2.192 1.277
O -1.219 -1.391 0.159
C -0.457 -0.193 0.076
C -1.074 0.581 -1.085
C -0.473 1.956 -1.447
C 1.044 2.031 -1.554
S 1.925 2.257 -0.144
C 1.949 -0.041 0.738
C 1.017 -0.481 -0.160
S 1.522 -0.821 -1.753
H -2.235 -1.570 2.710
H -0.745 -1.916 3.294
H -1.481 -3.108 1.105
H 0.150 -2.435 1.303
H -0.547 0.362 1.013
H -1.038 -0.076 -1.952
H -2.124 0.735 -0.838
H -0.769 2.680 -0.688
H -0.924 2.267 -2.391
H 1.489 2.422 -2.466
H 1.413 0.718 -1.953
H 1.642 0.253 1.734
H 3.001 -0.201 0.551

24
product, 16.4 kcal/mol relative to the reactant
N -1.583 -1.968 1.821
C -1.079 -2.303 0.513
O -1.182 -1.208 -0.381
C -0.406 -0.080 -0.002
C -0.812 1.034 -0.954
C -0.203 2.396 -0.630
C 1.237 2.557 -1.012
S 2.306 3.503 -0.255
C 1.873 -0.115 1.001
C 1.071 -0.401 -0.028
S 1.723 -1.104 -1.508
H -2.572 -2.141 1.909
H -1.095 -2.461 2.551
H -1.637 -3.095 0.014
H -0.035 -2.609 0.614
H -0.657 0.203 1.023
H -0.562 0.744 -1.976
H -1.898 1.106 -0.900
H -0.331 2.661 0.421
H -0.750 3.150 -1.207
H 1.546 2.008 -1.901
H 0.553 -1.602 -1.928
H 1.465 0.363 1.881
H 2.934 -0.317 0.977

Bond lengths, start to saddle to product (Å; atoms in order): C7–H22 1.09, 1.42, 4.31; S8–C9 1.82, 2.46, 3.85; S11–H22 3.41, 1.56, 1.34


FC(F)[C@@H]1CCC=C[C@H]1[C@@H]1CO1 → OC/C=C1\C=CCCC1C(F)F

24
reactant, positions in Å
C 2.117 0.922 -0.057
C 1.496 -0.063 0.592
C 0.089 -0.519 0.287
C -0.639 0.542 -0.547
C 0.250 0.960 -1.718
C 1.496 1.667 -1.201
C -0.611 -0.871 1.577
C -0.319 -2.135 2.248
O -1.543 -1.950 1.531
C -1.994 0.061 -1.011
F -2.523 0.934 -1.915
F -2.862 0.025 0.033
H 3.118 1.203 0.245
H 2.005 -0.580 1.396
H 0.136 -1.450 -0.293
H -0.826 1.419 0.081
H 0.541 0.068 -2.281
H -0.300 1.610 -2.394
H 1.240 2.680 -0.877
H 2.225 1.781 -2.004
H -0.936 -0.033 2.186
H -0.427 -2.208 3.323
H 0.378 -2.827 1.791
H -1.980 -0.926 -1.473

24
transition state, 59.4 kcal/mol above the reactant
C 2.229 0.627 -0.264
C 1.506 -0.147 0.553
C 0.030 -0.225 0.507
C -0.640 0.800 -0.400
C 0.199 0.986 -1.668
C 1.605 1.468 -1.337
C -0.664 -0.767 1.627
C -0.208 -2.070 2.136
O -0.896 -2.545 0.983
C -2.045 0.393 -0.787
F -2.551 1.252 -1.710
F -2.887 0.464 0.287
H 3.304 0.655 -0.147
H 2.018 -0.736 1.302
H -0.321 -1.519 0.221
H -0.723 1.765 0.111
H 0.262 0.027 -2.189
H -0.295 1.691 -2.333
H 1.577 2.514 -1.018
H 2.222 1.442 -2.236
H -1.675 -0.481 1.876
H -0.672 -2.403 3.060
H 0.862 -2.261 2.135
H -2.109 -0.618 -1.193

24
product, -14.2 kcal/mol relative to the reactant
C 2.212 0.679 -0.242
C 1.470 -0.144 0.512
C 0.004 -0.149 0.489
C -0.602 1.031 -0.249
C 0.175 1.272 -1.548
C 1.621 1.627 -1.238
C -0.737 -1.104 1.083
C -0.226 -2.321 1.786
O -0.631 -3.509 1.110
C -2.078 0.878 -0.533
F -2.511 1.898 -1.324
F -2.803 0.963 0.616
H 3.290 0.653 -0.143
H 1.973 -0.826 1.182
H -0.306 -3.452 0.208
H -0.504 1.923 0.379
H 0.146 0.361 -2.151
H -0.296 2.065 -2.123
H 1.680 2.649 -0.851
H 2.215 1.615 -2.153
H -1.816 -1.042 1.050
H -0.677 -2.392 2.775
H 0.856 -2.306 1.914
H -2.334 -0.058 -1.028

Bond lengths, start to saddle to product (Å; atoms in order): C3–H15 1.10, 1.37, 3.33; C7–O9 1.43, 1.90, 2.41; O9–H15 2.53, 1.40, 0.96


C[C@H]1CCC=C[C@@H]1CN → C=C1C=CCCC1C.N (loss of ammonia)

24
reactant, positions in Å
C -1.692 0.247 -1.688
C -1.728 0.305 -0.356
C -0.568 -0.026 0.549
C 0.737 -0.063 -0.259
C 0.523 -0.880 -1.532
C -0.487 -0.212 -2.454
C -0.539 0.950 1.730
N 0.010 0.346 2.945
C 1.927 -0.597 0.529
H -2.572 0.531 -2.254
H -2.648 0.614 0.131
H -0.738 -1.020 0.982
H 0.957 0.967 -0.562
H 0.164 -1.875 -1.254
H 1.474 -1.016 -2.050
H -0.797 -0.899 -3.244
H -0.026 0.642 -2.960
H -0.023 1.868 1.417
H -1.566 1.234 1.965
H 1.003 0.181 2.854
H -0.106 0.975 3.727
H 2.230 0.082 1.325
H 1.698 -1.567 0.974
H 2.790 -0.723 -0.126

24
transition state, 63.7 kcal/mol above the reactant
C -1.798 0.178 -1.653
C -1.684 0.431 -0.336
C -0.470 0.235 0.446
C 0.778 0.090 -0.406
C 0.477 -0.861 -1.564
C -0.641 -0.339 -2.463
C -0.337 1.080 1.677
N -0.151 -0.003 2.756
C 1.991 -0.403 0.376
H -2.748 0.329 -2.149
H -2.564 0.785 0.195
H -0.425 -0.724 1.875
H 1.041 1.067 -0.846
H 0.178 -1.821 -1.134
H 1.383 -1.034 -2.151
H -0.978 -1.140 -3.127
H -0.257 0.449 -3.118
H 0.515 1.760 1.732
H -1.249 1.619 1.925
H 0.813 -0.098 3.069
H -0.773 0.063 3.559
H 2.248 0.268 1.202
H 1.799 -1.397 0.787
H 2.872 -0.466 -0.265

24
product, 4.8 kcal/mol relative to the reactant
C -1.810 0.624 -2.170
C -1.856 0.815 -0.845
C -0.710 0.588 0.036
C 0.610 0.326 -0.654
C 0.372 -0.554 -1.883
C -0.586 0.104 -2.866
C -0.860 0.647 1.368
N 0.991 -0.723 4.082
C 1.674 -0.270 0.252
H -2.684 0.842 -2.770
H -2.773 1.158 -0.381
H 0.577 -1.476 3.548
H 0.968 1.296 -1.020
H -0.048 -1.509 -1.550
H 1.324 -0.770 -2.369
H -0.880 -0.603 -3.645
H -0.081 0.928 -3.381
H -0.039 0.490 2.052
H -1.831 0.867 1.792
H 1.581 -1.153 4.783
H 0.235 -0.272 4.578
H 1.893 0.364 1.107
H 1.353 -1.241 0.631
H 2.599 -0.416 -0.306

Changing bonds at start, saddle and product (Å; atoms numbered as listed): C3–H12 1.10, 1.72, 4.27; C7–N8 1.46, 1.54, 3.56; N8–H12 2.51, 1.17, 1.01